Lowest calculated barriers found (gas phase, electronic energies; products apart; closed-shell steps only)

product, barrier, reaction energy (kcal/mol)

From C#CCCSSCCOC
C#CCCSSC=C.CO	71.4 ± 0.7	17.7 ± 0.7  (loss of methanol)
C#CC=C.COCCSS	73.3 ± 0.8	24.6 ± 0.7
C#CCC=S.COCCS	76.8 ± 0.7	30.0 ± 0.7
C#CCCSSCC.C=O	88.1 ± 2.1	9.2 ± 0.7  (loss of formaldehyde)

---

From FCCSSCc1ccccc1
FCC=S.SCc1ccccc1	70.6 ± 0.8	32.0 ± 0.8
FC[C@@H]1SSCC2=C[C@@H]1C=CC2	83.0 ± 0.8	39.1 ± 0.8
FCCSS/C=C1/C=CC=CC1	86.8 ± 1.0	28.5 ± 0.8

---

From C=CCCSSC
C=CC=C.CSS	68.5 ± 0.5	21.4 ± 0.5  (loss of butadiene)
C=CCCS.C=S	71.3 ± 0.5	32.5 ± 0.5
C=CCC=S.CS	71.7 ± 0.5	28.6 ± 0.5  (loss of methanethiol)
CSC1CCSC1	74.4 ± 2.1	-12.8 ± 0.5
C=CCSCSC	90.2 ± 0.6	7.2 ± 0.5